Calculated reactions (gas phase, no zero-point energy; relative to separate molecules; closed-shell steps only)

CN=C=C(C)C(C)N=O

| product | barrier (kJ/mol) | kind |
|---|---|---|
| C=CC(C)=C=NC.N=O | 208 ± 3 |  |
| C=C(C#[N+]C)C(C)N[O-] | 215 ± 9 | [1,4] hydrogen shift |
| C=CN=O.CC#CNC | 254 ± 3 |  |
| C/N=C/[C@]1(C)C[C@@H]1N=O | 258 ± 9 |  |

CC1CCC=C1C=O

| product | barrier (kJ/mol) | kind |
|---|---|---|
| C[C@H]1CC[C@H]2OC=C12 | 249 ± 1 | ring closure (ring of 4) |
| C[C@H]1CC[C@@H]2OC=C12 | 251 ± 1 | ring closure (ring of 4) |
| C.O=CC1=CCC=C1 | 331 ± 2 | loss of methane |
| O=C[C@]12CCC[C@H]1C2 | 339 ± 8 |  |
| C[C@]12CC[C@H]1[C@H]2C=O | 354 ± 8 |  |

N#COCCCl.SC1=C2CN2O1

| product | barrier (kJ/mol) | kind |
|---|---|---|
| N=C(OCCCl)C12CN1OC2=S | -18 ± 4 | addition |

C=C(O)/C(C=O)=C/CC

| product | barrier (kJ/mol) | kind |
|---|---|---|
| C=C(O)C(/C=C\C)=C/O | 137 ± 2 | [1,5] hydrogen shift |
| CCC1CC(O)=C1C=O | 143 ± 2 | ring closure (ring of 4) |
| CCC1CC(=O)/C1=C\O | 181 ± 2 |  |
| CC/C=C1/C(=O)CC1O | 198 ± 2 |  |
| CC/C=C(\C=O)C(C)=O | 233 ± 2 | [1,3] hydrogen shift |
| C=C/C(=C\OC)C(=C)O | 314 ± 2 | [1,5] shift of a group |

F[C@H]1NCO[C@@H]1Cl

| product | barrier (kJ/mol) | kind |
|---|---|---|
| C=NC(F)C=O.Cl | 132 ± 2 | loss of hydrogen chloride |
| F[C@@H]1OCN[C@H]1Cl | 196 ± 2 |  |
| ClC1C=NCO1.F | 198 ± 2 | loss of hydrogen fluoride |
| ClC1=CNCO1.F | 230 ± 2 | loss of hydrogen fluoride |

B1CC1.C=C/C=C(/F)Br

| product | barrier (kJ/mol) | kind |
|---|---|---|
| C=C[C@H](B1CC1)[C@@H](F)Br | 32 ± 3 | addition |